Easiest reactions found, calculated (gas phase, no zero-point energy; products apart; closed-shell steps only; from a machine-learned potential)

Start: C#C[C@]1(C)CN[C@H]2C[C@]2(N)C1
* C#CC1(C)C[NH2+][CH-]CC(=N)C1, barrier 32.1 ± 0.8 kcal/mol, reaction energy 14.4 ± 0.8 kcal/mol
* C#C[C@]1(C)CN[C@H]2[CH-][C@]2([NH3+])C1, barrier 68.7 ± 0.8 kcal/mol, reaction energy 68.1 ± 0.8 kcal/mol


Start: C#CC(C)/C(CO)=N/C
* C=C1OC/C(=N\C)C1C, barrier 55.5 ± 0.6 kcal/mol, reaction energy -28.3 ± 0.6 kcal/mol
* C/N=C1\COC=CC1C, barrier 79.9 ± 0.6 kcal/mol, reaction energy -26.2 ± 0.6 kcal/mol
* C#CC(C)/C=N/C.C=O, barrier 94.5 ± 0.6 kcal/mol, reaction energy 19.5 ± 0.6 kcal/mol


Start: CNSSC#CC(C)C
* CC(C)C=C=S.CN=S, barrier 36.9 ± 0.6 kcal/mol, reaction energy 31.6 ± 2.1 kcal/mol
* CC(C)=C=C=S.CNS, barrier 60.1 ± 0.6 kcal/mol, reaction energy 26.7 ± 0.6 kcal/mol


Start: CNN1CCCC(C)(O)C1=O
* C=N.CC1(O)CCCN=C1O, barrier 61.8 ± 0.8 kcal/mol, reaction energy 12.1 ± 0.8 kcal/mol
* CNN1CCC=C(C)C1=O.O, barrier 77.0 ± 0.8 kcal/mol, reaction energy 12.6 ± 0.8 kcal/mol
* C=CCN(NC)/C(O)=C(\C)O, barrier 92.0 ± 0.8 kcal/mol, reaction energy 51.9 ± 0.8 kcal/mol
* CCCN(NC)C(=O)C(C)=O, barrier 105.1 ± 0.8 kcal/mol, reaction energy 13.4 ± 0.8 kcal/mol


Start: CC(=C=O)[Si]1(C)COC1=O
* CC(=C=O)[Si]1(C)CO1.[C-]#[O+], barrier 31.7 ± 0.7 kcal/mol, reaction energy 4.0 ± 0.7 kcal/mol
* CC1=[Si](C)C(=O)OCC1=O, barrier 47.9 ± 0.7 kcal/mol, reaction energy 10.3 ± 0.7 kcal/mol
* C=O.CC(=C=O)[Si](C)=C=O, barrier 49.6 ± 0.7 kcal/mol, reaction energy 49.7 ± 0.7 kcal/mol
* C=[Si](C)C(C)=C=O.O=C=O, barrier 53.5 ± 2.1 kcal/mol, reaction energy 3.2 ± 0.7 kcal/mol
* C[C@]12C(=O)O[C@]13OC[Si@@]32C, barrier 61.2 ± 0.7 kcal/mol, reaction energy 57.4 ± 0.7 kcal/mol
* CC(=C=O)[Si](C)(C=O)C=O, barrier 69.9 ± 0.7 kcal/mol, reaction energy 18.9 ± 0.7 kcal/mol


Start: CN1CCC1CCBr
* C=NCCCCCBr, barrier 62.9 ± 2.1 kcal/mol, reaction energy -7.9 ± 0.6 kcal/mol
* C=CCCBr.C=NC, barrier 63.2 ± 2.1 kcal/mol, reaction energy 17.3 ± 0.6 kcal/mol
* C/N=C/CCBr.C=C, barrier 65.4 ± 2.1 kcal/mol, reaction energy 14.9 ± 0.6 kcal/mol